Computed reactions and barriers (gas phase, no zero-point energy; closed-shell steps only; from a machine-learned potential, ±0.8 kcal/mol)

N#Cc1ccc(/C=[CH:1]\Cl)[cH:2]c1>>N#CC1=C[C@H:2]2C(=C[C@H:1]2Cl)C=C1
formed C1–C2
activation energy 65.6 kcal/mol, reaction energy 42.7 kcal/mol

* * *

FCCC(/N=[CH:2]\[CH3:3])=[O:1]>>FCCC1=N[CH2:2][CH2:3][O:1]1
broken C3–H4; formed O1–C3, C2–H4
activation energy 68.2 kcal/mol, reaction energy -0.4 kcal/mol

* * *

Br[CH2:1]C(/N=[CH:3]/c1ccccc1)=[O:2]>>Br[CH:1]1/C(=N\[CH2:3]c2ccccc2)[O:2]1
broken C1–H4; formed C1–O2, C3–H4
activation energy 75.0 kcal/mol, reaction energy 40.8 kcal/mol